Calculated reactions (electronic energies, gas phase; relative to separate molecules; closed-shell steps only)

product, barrier (eV)

# CC1N=CN1C.S=C1SC12CO2
CC1=N[C@H](S[C@@H]2S[C@@]23CO3)N1C	1.06 ± 0.04

---

# C=C1BNC1.N=NC1=CCO1
B1NC[C@]12CNN=C1OC[C@H]12	0.71 ± 0.04
B1NC[C@]12C[C@@H]1COC1=NN2	0.72 ± 0.04
C=C1CNB1N/N=C1/CCO1	1.69 ± 0.03

---

# N#C[SiH](O)F
N#C[Si](=O)F.[H][H]	3.07 ± 0.02
[NH+]#C[SiH]([O-])F	3.16 ± 0.02
C#N.[OH+]=[Si-]F	4.42 ± 0.09
O[SiH]1N=C1F	5.35 ± 0.02

---

# C/C=N/[C@]1(S)OC[C@@H]1C
C/C=[NH+]/[C@]1([S-])OC[C@@H]1C	1.31 ± 0.03
C/C=N/C(=S)C(C)CO	1.46 ± 0.03
C=CCO/C(S)=N\CC	2.03 ± 0.03
CC/N=C(/S)C(C)C=O	2.17 ± 0.03
C=CCO/C(S)=N/CC	2.25 ± 0.03
C/C=N/C(S)=C\C.C=O	2.40 ± 0.09